Calculated reaction energies (electronic energies, gas phase; products apart; closed-shell steps only; machine-learned potential, ±0.6 kcal/mol)

reactant: COC[C@H](C)N(Cl)[Si@H](C)CO
product: COC[C@H](C)N[Si@](C)(Cl)CO
reaction energy: -70.6 kcal/mol

reactant: COC[C@H](C)N(Cl)[Si@H](C)CO
product: COC/C(C)=N\[SiH](C)CO.Cl
reaction energy: -14.0 kcal/mol

reactant: C/N=N/C(C)(OC)C(=O)C=N
product: C=O.CN/N=C(/C)C(=O)C=N
reaction energy: 8.1 kcal/mol

reactant: C/N=N/C(C)(OC)C(=O)C=N
product: C=O.CN/N=C(\C)C(=O)C=N
reaction energy: 3.6 kcal/mol

reactant: C/N=N/C(C)(OC)C(=O)C=N
product: C=NNC(C)(OC)C(=O)C=N
reaction energy: -0.1 kcal/mol

reactant: COP([C@H](C)N)[C@H](C)O
product: C=CN.COPC(C)O
reaction energy: 30.1 kcal/mol

reactant: COP([C@H](C)N)[C@H](C)O
product: C[NH2+][C@@H](C)P([O-])[C@H](C)O
reaction energy: 9.6 kcal/mol

reactant: COP([C@H](C)N)[C@H](C)O
product: C=CP(OC)C(C)N.O
reaction energy: 14.4 kcal/mol

reactant: COP([C@H](C)N)[C@H](C)O
product: C=CP(OC)C(C)O.N
reaction energy: 17.0 kcal/mol

reactant: COP([C@H](C)N)[C@H](C)O
product: CC=O.COPC(C)N
reaction energy: 20.4 kcal/mol

reactant: COP([C@H](C)N)[C@H](C)O
product: C.COP(C=O)C(C)N
reaction energy: 16.0 kcal/mol

reactant: COP([C@H](C)N)[C@H](C)O
product: C=O.C[C@H](N)P[C@H](C)O
reaction energy: 29.9 kcal/mol